Calculated reactions, lowest barriers found (gas phase, electronic energies; reactants and products apart; closed-shell steps only)

Reactant: B.COCF
Product: BF.COC
Barrier: 79 ± 2 kJ/mol
Reaction energy: -195 ± 1 kJ/mol

* * *

Reactant: COCS(C)=O
Product: CO[CH-][S+](C)O
Barrier: 207 ± 2 kJ/mol
Reaction energy: 119 ± 2 kJ/mol

Reactant: COCS(C)=O
Product: [CH2-][S+](O)COC
Barrier: 211 ± 2 kJ/mol
Reaction energy: 115 ± 2 kJ/mol

Reactant: COCS(C)=O
Product: C=S=O.COC
Barrier: 231 ± 9 kJ/mol
Reaction energy: 68 ± 2 kJ/mol

Reactant: COCS(C)=O
Product: C=O.COSC
Barrier: 267 ± 2 kJ/mol
Reaction energy: 55 ± 2 kJ/mol

Reactant: COCS(C)=O
Product: C.O=S1COC1
Barrier: 310 ± 9 kJ/mol
Reaction energy: 76 ± 2 kJ/mol

Reactant: COCS(C)=O
Product: C=O.[CH2-][S+](C)O
Barrier: 382 ± 2 kJ/mol
Reaction energy: 145 ± 2 kJ/mol

Reactant: COCS(C)=O
Product: CCOS(C)=O
Barrier: 390 ± 2 kJ/mol
Reaction energy: -68 ± 2 kJ/mol

* * *

Reactant: C=C1NC(C)(C)C1O
Product: CC1(C)N[C@@]2(C)O[C@@H]12
Barrier: 194 ± 2 kJ/mol
Reaction energy: 49 ± 2 kJ/mol

Reactant: C=C1NC(C)(C)C1O
Product: C=C(C=O)NC(C)C
Barrier: 339 ± 2 kJ/mol
Reaction energy: -64 ± 2 kJ/mol

Reactant: C=C1NC(C)(C)C1O
Product: C=C1[NH2+]C(C)(C)[C-]1O
Barrier: 344 ± 2 kJ/mol
Reaction energy: 231 ± 3 kJ/mol

* * *

Reactant: C=CCCOC.N
Product: COCCCCN
Barrier: 228 ± 2 kJ/mol
Reaction energy: -60 ± 2 kJ/mol

Reactant: C=CCCOC.N
Product: COCCC(C)N
Barrier: 231 ± 2 kJ/mol
Reaction energy: -71 ± 2 kJ/mol

* * *

Reactant: C=COC.COCC(C)C
Product: COC(C)COCC(C)C
Barrier: 269 ± 9 kJ/mol
Reaction energy: -95 ± 2 kJ/mol

Reactant: C=COC.COCC(C)C
Product: CCC(OC)OCC(C)C
Barrier: 352 ± 2 kJ/mol
Reaction energy: -131 ± 2 kJ/mol

Reactant: C=COC.COCC(C)C
Product: COC[C@@H](C)C[C@@H](C)OC
Barrier: 396 ± 2 kJ/mol
Reaction energy: -89 ± 2 kJ/mol

* * *

Reactant: COCCN.O=CO
Product: COCCNC=O.O
Barrier: 166 ± 2 kJ/mol
Reaction energy: -29 ± 2 kJ/mol

Reactant: COCCN.O=CO
Product: COCC(N)C=O.O
Barrier: 335 ± 2 kJ/mol
Reaction energy: 35 ± 2 kJ/mol

Reactant: COCCN.O=CO
Product: COC(CN)OCO
Barrier: 342 ± 2 kJ/mol
Reaction energy: 21 ± 2 kJ/mol

Reactant: COCCN.O=CO
Product: NCCOCC(O)O
Barrier: 346 ± 2 kJ/mol
Reaction energy: -12 ± 2 kJ/mol

* * *

Reactant: FC(F)(F)OCOCBr
Product: FCOCBr.O=C(F)F
Barrier: 230 ± 3 kJ/mol
Reaction energy: 40 ± 3 kJ/mol

Reactant: FC(F)(F)OCOCBr
Product: COC(F)(F)F.O=CBr
Barrier: 338 ± 3 kJ/mol
Reaction energy: 23 ± 3 kJ/mol

Reactant: FC(F)(F)OCOCBr
Product: C=O.FC(F)(F)OCBr
Barrier: 362 ± 3 kJ/mol
Reaction energy: 80 ± 3 kJ/mol

* * *

Reactant: C=C(C)COC.F
Product: COCC(C)(C)F
Barrier: 176 ± 2 kJ/mol
Reaction energy: -76 ± 2 kJ/mol

Reactant: C=C(C)COC.F
Product: COCC(C)CF
Barrier: 215 ± 2 kJ/mol
Reaction energy: -51 ± 2 kJ/mol

Reactant: C=C(C)COC.F
Product: C=C(C)CF.CO
Barrier: 248 ± 2 kJ/mol
Reaction energy: 18 ± 2 kJ/mol

Reactant: C=C(C)COC.F
Product: C.C=C(F)COC
Barrier: 404 ± 2 kJ/mol
Reaction energy: 36 ± 2 kJ/mol

* * *

Reactant: COC(=O)COCc1ccc(N)cc1
Product: C=C1C=CC(N)=CC1.COC(=O)C=O
Barrier: 247 ± 4 kJ/mol
Reaction energy: 168 ± 4 kJ/mol

* * *

Reactant: CC1=NC(=O)OC(C)C1
Product: C=C(C)N=C=O.CC=O
Barrier: 205 ± 3 kJ/mol
Reaction energy: 109 ± 3 kJ/mol

Reactant: CC1=NC(=O)OC(C)C1
Product: CC(=O)CC(C)N=C=O
Barrier: 248 ± 3 kJ/mol
Reaction energy: -3 ± 3 kJ/mol

Reactant: CC1=NC(=O)OC(C)C1
Product: C/C(=C/C(C)O)N=C=O
Barrier: 266 ± 3 kJ/mol
Reaction energy: 46 ± 3 kJ/mol

Reactant: CC1=NC(=O)OC(C)C1
Product: C=CC/C(C)=N\C(=O)O
Barrier: 270 ± 3 kJ/mol
Reaction energy: 41 ± 3 kJ/mol

Reactant: CC1=NC(=O)OC(C)C1
Product: C/C=C/C(C)=N\C(=O)O
Barrier: 299 ± 3 kJ/mol
Reaction energy: 19 ± 3 kJ/mol

Reactant: CC1=NC(=O)OC(C)C1
Product: CC(=O)C/C(C)=N\C=O
Barrier: 300 ± 3 kJ/mol
Reaction energy: 54 ± 3 kJ/mol

Reactant: CC1=NC(=O)OC(C)C1
Product: C/C=C\C(C)=N/C(=O)O
Barrier: 316 ± 3 kJ/mol
Reaction energy: 36 ± 3 kJ/mol

Reactant: CC1=NC(=O)OC(C)C1
Product: CC(=O)/N=C(/C)CC=O
Barrier: 377 ± 3 kJ/mol
Reaction energy: 55 ± 3 kJ/mol

* * *

Reactant: B.COCC#N
Product: B/N=C\COC
Barrier: -1 ± 2 kJ/mol
Reaction energy: -176 ± 2 kJ/mol

Reactant: B.COCC#N
Product: C=O.[BH3-]CC#[NH+]
Barrier: 266 ± 2 kJ/mol
Reaction energy: 69 ± 2 kJ/mol

* * *

Reactant: C=NC1=NCC1C
Product: C=NC(=CC)N=C
Barrier: 147 ± 2 kJ/mol
Reaction energy: -4 ± 2 kJ/mol

Reactant: C=NC1=NCC1C
Product: C=CCN=C=NC
Barrier: 211 ± 2 kJ/mol
Reaction energy: -14 ± 2 kJ/mol

Reactant: C=NC1=NCC1C
Product: C/N=C1/N2CC12C
Barrier: 332 ± 2 kJ/mol
Reaction energy: 105 ± 2 kJ/mol

Reactant: C=NC1=NCC1C
Product: C/N=C1\N=CC1C
Barrier: 354 ± 2 kJ/mol
Reaction energy: -4 ± 2 kJ/mol